Loss of methanol, calculated barrier and reaction energy (gas phase, no zero-point energy; products apart; closed-shell steps only)

(barrier, reaction energy; kcal/mol)
CC[C@H](OC)[C@H](O)OC>>CCC(C=O)OC.CO  46.9 ± 0.4  15.9 ± 0.4
C=C1ON=CNC1(C)OC>>C=C1ON=CN=C1C.CO  51.2 ± 0.7  12.4 ± 0.7
CO[C@]1([C@H](C)O)[BH2-][NH2+]1>>CC(O)C1=[NH+][BH2-]1.CO  51.6 ± 0.6  31.5 ± 0.6
COC(C)(N)/C=N/O>>C/C(N)=C\N=O.CO  60.4 ± 0.6  21.6 ± 0.6
CC#COC(CC)(NC)OC>>CC#CO/C(CC)=N/C.CO  61.7 ± 0.8  17.0 ± 0.8
COC(C)[SiH3]>>C=C[SiH3].CO  65.5 ± 0.3  13.2 ± 0.4
COC(=O)C/C(N)=N\S>>CO.O=C1C/C(=N\S)N1  67.0 ± 0.6  31.5 ± 0.6
CCO/C(=N/C)C(C)OC>>C=N/C(=C/C)OCC.CO  77.7 ± 0.7  24.8 ± 0.7
COCC(F)N(C)C>>C=C(F)N(C)C.CO  78.0 ± 0.6  14.0 ± 0.6
CO/C(CN)=N/CO>>CO.OC/N=C1\CN1  89.0 ± 0.6  48.2 ± 0.6